[1,6] hydrogen shift: 4 computed examples (gas phase, electronic energies; closed-shell steps only)

(barrier; eV)
- CC(=[OH+])OCC=O → C=C(O)OCC=[OH+]: 1.63 ± 0.01
- CCC(C)C#CSC=O → CCC(C)=C=[C-]/[S+]=C\O: 2.44 ± 0.03
- C=C(C)N=C=C=COC=O → CC(C)=NC#C[C]OC=O: 2.96 ± 0.03
- N=C[C@@]12CCC[C@@H]1C=C(N)C2 → [NH-]C1=C[C@H]2CCC[C@@]2(C=[NH2+])C1: 2.32 ± 0.03